Calculated barriers for different R in [R]C=NC with silane (addition) (gas phase, electronic energies; relative to separate molecules; lowest routes found; ±0.5 kcal/mol)

R = methyl: C/C=N/C.[SiH4] → CCN(C)[SiH3]

barrier, reaction energy (kcal/mol)
R = carboxymethyl, 49, -32
R = 2-furyl, 50, -30
R = methyl, 48, -32
R = isopropenyl, 49, -30
R = H, 47, -36
R = nitro, 46, -43